Lowest calculated barriers found (gas phase, no zero-point energy; products apart, ions in contact; closed-shell steps only)

From C=CN(C)C1=C(C)CN1N

| product | barrier (kcal/mol) | reaction energy (kcal/mol) | kind |
|---|---|---|---|
| C=CN(C)/C(=N\N)C(=C)C | 20 ± 1 | -21 ± 1 | ring opening |
| CC1=C2N(C1)NC(C)N2C | 79 ± 1 | 1 ± 1 |  |
| C/N=C\C[NH2+]N1[C-]=C(C)C1 | 104 ± 1 | 78 ± 1 | [3,3] sigmatropic shift |

---

From C[Si](CN)(ON)C(=O)O

| product | barrier (kcal/mol) | reaction energy (kcal/mol) | kind |
|---|---|---|---|
| C[Si](CN)(ON)OC=O | 35 ± 1 | -26 ± 1 |  |
| C[Si](N)(CN)OC(=O)O | 46 ± 2 | -75 ± 1 |  |
| C[Si]1(CN)ONC1(O)O | 61 ± 1 | 28 ± 1 |  |
| C[Si]1(ON)CNC1(O)O | 64 ± 1 | 26 ± 1 |  |
| C[Si](N)(CC(=O)O)ON | 69 ± 1 | -39 ± 1 |  |
| C[Si]1(CN)NO1.O=CO | 72 ± 1 | 26 ± 1 | loss of formic acid |

---

From CN[C@@](C)(F)[C@H](C)CS

| product | barrier (kcal/mol) | reaction energy (kcal/mol) | kind |
|---|---|---|---|
| C/N=C(/C)C(C)CS.F | 40 ± 1 | 15 ± 1 | loss of hydrogen fluoride |
| C/N=C(\C)C(C)CS.F | 42 ± 1 | 14 ± 1 | loss of hydrogen fluoride |
| C=S.CCC(C)(F)NC | 81 ± 1 | 26 ± 1 |  |
| C.C/N=C(/F)C(C)CS | 98 ± 2 | 16 ± 1 | loss of methane |

---

From C=C(C)C#CCN(C)C

| product | barrier (kcal/mol) | reaction energy (kcal/mol) | kind |
|---|---|---|---|
| CC(C)=C=C=CN(C)C | 71 ± 1 | 2 ± 1 | [1,5] hydrogen shift |
| C=C(C)/C(C)=C1\CN1C | 97 ± 2 | -3 ± 1 |  |
| CC1=CC/1=C/CN(C)C | 109 ± 1 | 23 ± 1 |  |

---

From C=C(N=C=CCCl)OC

| product | barrier (kcal/mol) | reaction energy (kcal/mol) | kind |
|---|---|---|---|
| COC1=N/C(=C/CCl)C1 | 31 ± 1 | -12 ± 1 | ring closure (ring of 4) |
| C=C=N/C=C/CCl.C=O | 51 ± 1 | 15 ± 1 | loss of formaldehyde |
| CO/C(C)=N/C#CCCl | 55 ± 1 | -4 ± 1 | [1,5] hydrogen shift |
| CO/C(C)=N/C1=CC1Cl | 58 ± 1 | 7 ± 1 |  |
| C#COC.N#CCCCl | 60 ± 1 | 22 ± 1 |  |
| C#C/N=C(\CCCl)OC | 81 ± 2 | -2 ± 1 | [1,5] shift of a group |

---

From COC(/C=C(/C)[O-])[N+](=O)[O-]

| product | barrier (kcal/mol) | reaction energy (kcal/mol) | kind |
|---|---|---|---|
| CO/C=C/C(C)=O.O=N[O-] | 4 ± 1 | -4 ± 1 | dissociation |
| C/C([O-])=C/C1OCON1O | 60 ± 1 | 4 ± 1 |  |
| [CH2-][OH+]C(/C=C(/C)[O-])[N+](=O)[O-] | 84 ± 1 | 72 ± 1 | [1,2] hydrogen shift |